Loss of methanethiol, calculated reaction energy and barrier (gas phase, no zero-point energy; products apart; closed-shell steps only)

reaction energy, barrier in kJ/mol
CC=C=C(C)C(F)(F)SC>>CC#CC(C)=C(F)F.CS  +100 ± 3  265 ± 3
CS[C@]1(C)CSCN[C@H]1[SiH3]>>C=C1CSCNC1[SiH3].CS  +99 ± 3  286 ± 3
CO[C@](O)(S)[C@H](C)N>>CC(N)C(=O)O.CS  -43 ± 2  306 ± 2
CSC(O)(Br)CCO>>CS.OC/C=C(\O)Br  +118 ± 2  321 ± 9
CC(C)(C)OC(O)CS>>CC(C)(C)OC=O.CS  +13 ± 3  394 ± 3